Ring opening: 16 computed examples (electronic energies, gas phase; closed-shell steps only)

(reaction energy, barrier; kJ/mol)
- CO/C(Cl)=C1/COOS1 → CO/C(Cl)=C(/C[O-])[S+]=O: -15 ± 9, 20 ± 3
- S=C1CP2OC12 → [S-]C1=C[O+]=PC1: -1 ± 9, 68 ± 9
- NC1CC(S)=C1Cl → C=C(S)/C(Cl)=C/N: -41 ± 2, 105 ± 2
- OOC1=C(O)COC=C1 → C=C(O)/C(=C\C=O)OO: -8 ± 2, 113 ± 2
- CC[C@]1(C)N[C@@H](F)S1 → CC/C(C)=[NH+]\C(F)[S-]: +68 ± 2, 124 ± 2
- CN[C@H](O)[C@@]1(Cl)C=CN1 → CNC(O)/C(Cl)=C\C=N: -57 ± 3, 125 ± 3
- OC1(C(F)=S)CN1 → C=[NH+]/C(O)=C(/F)[S-]: -3 ± 2, 142 ± 2
- CN1CCC2=CCC2(C)S1 → C=CC1=C(C)SN(C)CC1: -46 ± 3, 144 ± 3
- C=C1C[C@]2(C)O[C@H]12 → C=C1[CH-][O+]=C(C)C1: +41 ± 8, 147 ± 8
- CC1(CN=O)C=CC1 → C=C/C=C(/C)CN=O: -46 ± 2, 151 ± 2
- FC1(F)NCS1 → C=[NH+]C(F)(F)[S-]: +96 ± 2, 151 ± 2
- CC1=NC(C)(C)C1 → C=C(C)N=C(C)C: -9 ± 2, 162 ± 2
- CN[C@H](O)[C@@]1(Cl)C=CN1 → CNC(O)/C(Cl)=C/C=N: -69 ± 3, 164 ± 3
- SN(CBr)C1CN1 → [CH2-]/[NH+]=C/N(S)CBr: +103 ± 2, 180 ± 2
- O=C[C@H]1CCCC[C@@H]1N=O → O=[N+]=CCCCC/C=C\[O-]: +207 ± 9, 237 ± 9
- O=C(O)[C@H](C[N+](=O)[O-])[C@@H]1CO1 → [CH2-]/[O+]=C\C(C[N+](=O)[O-])C(=O)O: +192 ± 3, 269 ± 9